Computed reactions and their energies (electronic energies, gas phase; reactants and products apart; closed-shell steps only; machine-learned potential)

reaction, reaction energy (kcal/mol)
C1C[C@@H]2S[C@@H]2C1.C=C(CN)CS >> NC/C(=C/[C@@H]1CCC[C@@H]1S)CS  -16.4 ± 0.8
C=NC(C)(O)C(C)C >> C=N.CC(=O)C(C)C  11.6 ± 0.6
C=NC(C)(O)C(C)C >> C/N=C(/C)O.C=CC  15.7 ± 0.6
C=NC(C)(O)C(C)C >> C=NC(=C)C(C)C.O  16.6 ± 0.6
C=NC(C)(O)C(C)C >> C=N.CC(C)=C(C)O  22.5 ± 0.6
C=NC(C)(O)C(C)C >> C=NC(C)=C(C)C.O  14.4 ± 0.6
C=NC(C)(O)C(C)C >> C.C=NC(=O)C(C)C  5.4 ± 0.6
C=NC(C)(O)C(C)C >> C=NC(C)=O.CCC  8.7 ± 0.6
C=NC(C)(O)C(C)C >> C[C@@H]1CCN[C@]1(C)O  -14.6 ± 0.6
C=C(C#CN)C#CCC >> C=C1C(=C=N)/C1=C/CC  8.8 ± 0.6
C=CNCC#N >> C=C=NCC=N  21.1 ± 0.4
C=CNCC#N >> C=CN=C.[C-]#[NH+]  39.6 ± 0.4
C=CNCC#N >> C/C=N/CC#N  -6.9 ± 0.4
C=CNCC#N >> N=CCC1=NC1  29.8 ± 0.4
CCOOC(CF)SC >> CCO.CSC(=O)CF  -59.3 ± 0.6
CCOOC(CF)SC >> C=CO.CSC(O)CF  -42.5 ± 0.6
CCOOC(CF)SC >> C=C.CSC(CF)OO  21.0 ± 0.6
CCOOC(CF)SC >> COCOC(CF)SC  -48.4 ± 0.6
C=C1[C@@H]2OC[C@@](C)(O)[C@]12N >> C=C1COCC(C)(O)C1=N  -25.9 ± 0.7
C=C1[C@@H]2OC[C@@](C)(O)[C@]12N >> C=C[C@@H]1OC[C@@](C)(O)C1=N  -23.8 ± 0.7
C=C1[C@@H]2OC[C@@](C)(O)[C@]12N >> C=C1[C@H](OC)[C@]1(N)C(C)=O  6.3 ± 0.7
C=C(N)CPC.O=N/C(Cl)=C/O >> C=C(N)CP(C)C(O)/C(Cl)=N\O  -32.8 ± 0.8
C=C(N)CPC.O=N/C(Cl)=C/O >> C=C(N)CPCC(O)/C(Cl)=N\O  -25.4 ± 0.8
C=C(N)CPC.O=N/C(Cl)=C/O >> C=C(N)CPCO/N=C(/Cl)CO  -15.9 ± 0.8
CC1C=C1C(N)=S >> C=CC=C=C(N)S  -1.7 ± 0.5
CC1C=C1C(N)=S >> CC1C=C1C(=N)S  10.5 ± 0.5
CC1C=C1C(N)=S >> CC1=CC/1=C(\N)S  20.1 ± 0.5
C/C(O)=C(/C)Cl.CC(S)/C=N/O >> CC(=O)[C@@](C)(Cl)[C@@H](NO)[C@H](C)S  -18.7 ± 0.8
C/C(O)=C(/C)Cl.CC(S)/C=N/O >> C[C@@H](S)[C@H](N=O)[C@](C)(O)[C@@H](C)Cl  -4.3 ± 0.8
C[C@@]1(P)O[C@@]2(F)N[C@@H]12 >> C/C(P)=C\NC(=O)F  -63.2 ± 0.6
CNC1(C)CC=C(N)C1 >> C=C1CC=C(N)C1.CN  20.1 ± 0.6
CNC1(C)CC=C(N)C1 >> CN1[C@@]2(C)CC[C@]1(N)C2  9.7 ± 0.6
CNC1(C)CC=C(N)C1 >> CNC1(C)CCC(=N)C1  -2.6 ± 0.6
CNC1(C)CC=C(N)C1 >> CN[C@]12CC[C@](N)(C1)C2  12.1 ± 0.6
CNC1(C)CC=C(N)C1 >> CN1[C@@H]2C[C@@]1(C)C[C@H]2N  18.3 ± 0.6
CNC1(C)CC=C(N)C1 >> C/N=C(/C)C/C=C(\C)N  9.6 ± 0.6
C/C(O)=C(/C)C(=N)O >> C/C(O)=C(/C)C(N)=O  -12.0 ± 0.6
C/C(O)=C(/C)C(=N)O >> C=C(O)/C(C)=C(\N)O  10.1 ± 0.6
C/C(O)=C(/C)C(=N)O >> CC(=O)C(C)C(=N)O  -8.1 ± 0.6
C/C(O)=C(/C)C(=N)O >> C=C=C(C)C(=N)O.O  29.5 ± 0.6